Isomers by computed energy, kJ/mol (electronic energies, gas phase; best shapes found; machine-learned potential, ±2 kJ/mol)

C=C(C)C(=C)CBr  0
CC1=C(CBr)CC1  26
CCC(C)=C=CBr  61

N#CCCC#N  0
[C-]#[N+]CCC#N  95
N#CCC1C=N1  179
C=C=NC1C=N1  297

CCC(C)=C=C(O)CF  0
CCC1(C)O/C1=C/CF  11
CCC(C)(O)C#CCF  13

CO[C@]1(F)C[C@H](O)SC(Br)=N1  0
COC1=N[C@@](F)(Br)S[C@@H](O)C1  29
COC(F)(CC=O)NC(=S)Br  36
COC(F)(CC=O)/N=C(\S)Br  72
COC(F)(/C=C/O)/N=C(\S)Br  107

CNP/C=C1\CCO1  0
CNP=C=CCCO  9
CNPC#CCCO  12

C/C=C(\C)N=C=O  0
CC1=NC(=O)C1C  62
C=C/C(C)=N\C=O  69